Easiest reactions found, calculated (gas phase, electronic energies; reactants and products apart; closed-shell steps only)

From C=C=CN1C(Cl)OC1(F)F
* C=C=C/N=C/Cl.O=C(F)F, Ea = 43 ± 1 kcal/mol, ΔE = -1 ± 1 kcal/mol  (retro-[2+2] cycloaddition)
* C=C=CN=C(F)F.O=CCl, Ea = 52 ± 1 kcal/mol, ΔE = +7 ± 1 kcal/mol  (retro-[2+2] cycloaddition)
* C=C1C=NC(F)(F)OC1Cl, Ea = 70 ± 1 kcal/mol, ΔE = -39 ± 1 kcal/mol  ([1,3] shift of a group)
* C#C/C=N/C(F)(F)OCCl, Ea = 73 ± 1 kcal/mol, ΔE = 0 ± 1 kcal/mol
* C#C/C=N/C(Cl)OC(F)F, Ea = 78 ± 1 kcal/mol, ΔE = +1 ± 1 kcal/mol

From CC(=S)C1(C)CCCS1
* C/C(S)=C(\C)CCC=S, Ea = 43 ± 1 kcal/mol, ΔE = +20 ± 1 kcal/mol
* C[C@H](S)[C@@]1(C)C=CCS1, Ea = 60 ± 2 kcal/mol, ΔE = +3 ± 1 kcal/mol
* C=CCC(C)(S)C(C)=S, Ea = 79 ± 2 kcal/mol, ΔE = +20 ± 1 kcal/mol

From BC/C=C(\C)F.NNC[SiH3]
* BCCC(C)(F)NNC[SiH3], Ea = 52 ± 1 kcal/mol, ΔE = -22 ± 1 kcal/mol  (addition)

From N[C@H]1O[C@]12CCC[Si@H]2Br
* N/C=C1/CCC[SiH](Br)O1, Ea = 35 ± 1 kcal/mol, ΔE = -44 ± 1 kcal/mol
* N[C@@H]1CCC[Si@@H](Br)C1=O, Ea = 36 ± 1 kcal/mol, ΔE = -18 ± 1 kcal/mol
* N=C[C@]1(O)CCC[Si@H]1Br, Ea = 59 ± 1 kcal/mol, ΔE = -13 ± 1 kcal/mol
* N[C@@H](O)C1=CCC[Si@H]1Br, Ea = 60 ± 1 kcal/mol, ΔE = -16 ± 1 kcal/mol

From NC1=CC(=O)P(N)C1
* C=C(N)/C=C1/OP1N, Ea = 49 ± 1 kcal/mol, ΔE = +31 ± 1 kcal/mol  ([1,5] shift of a group)
* C=C(N)CC(=O)P=N, Ea = 59 ± 1 kcal/mol, ΔE = +36 ± 1 kcal/mol
* N=C1CC(=O)P(N)C1, Ea = 69 ± 1 kcal/mol, ΔE = +10 ± 1 kcal/mol  ([1,3] hydrogen shift)
* NC1=C=C(O)P(N)C1, Ea = 71 ± 1 kcal/mol, ΔE = +47 ± 1 kcal/mol  ([1,3] hydrogen shift)
* N=C1C=C(O)P(N)C1, Ea = 86 ± 1 kcal/mol, ΔE = +11 ± 1 kcal/mol  ([1,5] hydrogen shift)
* CC(=N)/C=C1/OP1N, Ea = 89 ± 1 kcal/mol, ΔE = +27 ± 1 kcal/mol

From CN(F)[C@H]1C[SiH2][C@@](C)(Cl)C1
* CN1C[C@H]1C[C@](C)(Cl)[SiH2]F, Ea = 43 ± 1 kcal/mol, ΔE = -58 ± 1 kcal/mol
* C=N[C@H]1C[SiH2][C@@](C)(Cl)C1.F, Ea = 46 ± 1 kcal/mol, ΔE = -30 ± 1 kcal/mol  (loss of hydrogen fluoride)
* C/N=C1\C[SiH2]C(C)(Cl)C1.F, Ea = 47 ± 1 kcal/mol, ΔE = -35 ± 1 kcal/mol  (loss of hydrogen fluoride)
* C/N=C1/C[SiH2]C(C)(Cl)C1.F, Ea = 48 ± 1 kcal/mol, ΔE = -34 ± 1 kcal/mol  (loss of hydrogen fluoride)
* CN1C[SiH2][C@@](C)(Cl)C[C@H]1F, Ea = 60 ± 1 kcal/mol, ΔE = -41 ± 1 kcal/mol

From CC(O[SiH3])N(C)C
* CC=O.CN(C)[SiH3], Ea = 34 ± 1 kcal/mol, ΔE = +26 ± 1 kcal/mol  (loss of acetaldehyde)
* C=CO[SiH3].CNC, Ea = 70 ± 1 kcal/mol, ΔE = +26 ± 1 kcal/mol  (loss of dimethylamine)

From C=C[C@]12C[C@H]1O2.N=C=NCN
* C[C@@H](N(C#N)CN)[C@]12C[C@H]1O2, Ea = 34 ± 1 kcal/mol, ΔE = -25 ± 1 kcal/mol  (addition)
* C[C@@H](N=C=NCN)[C@]12C[C@H]1O2, Ea = 47 ± 2 kcal/mol, ΔE = -20 ± 1 kcal/mol  (addition)